Computed reactions, easiest found (gas phase, electronic energies; products apart; closed-shell steps only; from a machine-learned potential)

FC(Cl)c1ccccc1

| product | barrier (kJ/mol) | reaction energy (kJ/mol) | kind |
|---|---|---|---|
| FC=C1C=CC(Cl)C=C1 | 287 ± 9 | 112 ± 3 | [1,5] shift of a group |

* * *

C#CCC(F)Cl

| product | barrier (kJ/mol) | reaction energy (kJ/mol) | kind |
|---|---|---|---|
| C#C/C=C\F.Cl | 254 ± 2 | 74 ± 2 | loss of hydrogen chloride |
| C#C/C=C/F.Cl | 255 ± 2 | 74 ± 2 | loss of hydrogen chloride |
| C#C/C=C\Cl.F | 272 ± 2 | 51 ± 2 | loss of hydrogen fluoride |
| C#C/C=C/Cl.F | 273 ± 2 | 52 ± 2 | loss of hydrogen fluoride |
| FC1C/C1=C/Cl | 324 ± 9 | 42 ± 2 |  |
| F/C=C1/CC1Cl | 343 ± 2 | 39 ± 2 |  |
| C=C=CC(F)Cl | 356 ± 2 | -1 ± 2 |  |
| C#CC(Cl)CF | 361 ± 2 | 21 ± 2 |  |